[R][SiH2]Cl with hydroxyborane (addition): calculated barriers against R (gas phase, electronic energies; relative to separate molecules; lowest routes found; machine-learned potential, ±0.02 eV)

R = cyclobutyl: BO.Cl[SiH2]C1CCC1 → [BH3-][OH+][SiH](Cl)C1CCC1

| R | barrier relative to R = H (eV) | reaction energy (eV) |
|---|---|---|
| H | 0.00 | -0.06 |
| cyclobutyl | 0.05 | -0.21 |
| vinyl | 0.08 | -0.21 |
| trimethylsilyl | 0.16 | -0.15 |
| cyclopropyl | 0.26 | -0.24 |
(R = H: 0.47 eV)